Computed reactions, easiest found (gas phase, no zero-point energy; relative to separate molecules; products apart, ions in contact; closed-shell steps only; machine-learned potential)

reactant: C=C(C)C1NCNC1=C=O
product: C[C@@]12CC(=O)[C@@]13NCN[C@@H]23
barrier: 28.1 ± 0.7 kcal/mol
reaction energy: -0.9 ± 0.7 kcal/mol

reactant: C=C(C)C1NCNC1=C=O
product: CC(C)=CC(=C=O)NC=N
barrier: 58.3 ± 0.9 kcal/mol
reaction energy: -8.7 ± 0.7 kcal/mol

reactant: C=C(C)C1NCNC1=C=O
product: C=NC(C(=C)C)C(=N)C=O
barrier: 61.4 ± 2.1 kcal/mol
reaction energy: -2.4 ± 0.7 kcal/mol

reactant: C=C(C)C1NCNC1=C=O
product: C=NC(=C=O)C(N)C(=C)C
barrier: 62.6 ± 0.7 kcal/mol
reaction energy: 3.8 ± 0.7 kcal/mol

reactant: C=C(C)C1NCNC1=C=O
product: C=NC(C(=C)C)C(N)=C=O
barrier: 64.5 ± 0.7 kcal/mol
reaction energy: 7.3 ± 0.7 kcal/mol

reactant: C=C(C)C1NCNC1=C=O
product: C[C@@H]1CC(=O)C2=NCN[C@H]21
barrier: 68.4 ± 0.7 kcal/mol
reaction energy: -28.4 ± 0.7 kcal/mol

reactant: O=C(Cl)/N=N/CS
product: O=C(Cl)/N=[NH+]/C[S-]
barrier: 32.7 ± 0.5 kcal/mol
reaction energy: 18.8 ± 0.6 kcal/mol

reactant: O=C(Cl)/N=N/CS
product: O/C(Cl)=N\N1CS1
barrier: 34.9 ± 0.5 kcal/mol
reaction energy: 15.3 ± 0.5 kcal/mol

reactant: O=C(Cl)/N=N/CS
product: O=C(Cl)NN1CS1
barrier: 40.8 ± 2.1 kcal/mol
reaction energy: 6.0 ± 0.5 kcal/mol

reactant: O=C(Cl)/N=N/CS
product: Cl.O=C=N/N=C/S
barrier: 57.3 ± 0.5 kcal/mol
reaction energy: -0.5 ± 0.5 kcal/mol

reactant: O=C(Cl)/N=N/CS
product: C=[N+]=NC(=O)Cl.[SH-]
barrier: 57.9 ± 2.1 kcal/mol
reaction energy: 56.6 ± 2.1 kcal/mol

reactant: C=CO[C@@H](ONC)[C@H](O)CC
product: C=CO[C@@H](O)[C@H](O)CC.C=N
barrier: 56.2 ± 0.8 kcal/mol
reaction energy: -16.5 ± 0.8 kcal/mol

reactant: C=C(O)/C(=C\C)CC(=O)CC
product: C/C=C(/CC(=O)CC)C(C)=O
barrier: 55.6 ± 0.5 kcal/mol
reaction energy: -11.7 ± 0.5 kcal/mol

reactant: C=C(O)/C(=C\C)CC(=O)CC
product: C=C(CC)OCC(O)=C=CC
barrier: 70.5 ± 0.5 kcal/mol
reaction energy: 35.7 ± 0.4 kcal/mol

reactant: C=C(O)/C(=C\C)CC(=O)CC
product: C=C=C(C=C)CC(=O)CC.O
barrier: 77.1 ± 0.5 kcal/mol
reaction energy: 27.9 ± 0.5 kcal/mol

reactant: C/N=C(\C)NS.CC#CPCN
product: C=NC(C)(NS)/C(C)=C/PCN
barrier: 37.2 ± 0.8 kcal/mol
reaction energy: -20.8 ± 0.8 kcal/mol

reactant: C/N=C(\C)NS.CC#CPCN
product: C/C(=N/S)N(C)/C(C)=C/PCN
barrier: 38.4 ± 0.8 kcal/mol
reaction energy: -29.2 ± 0.8 kcal/mol

reactant: C/N=C(\C)NS.CC#CPCN
product: C=NC(C)(NS)/C(=C/C)PCN
barrier: 38.8 ± 0.8 kcal/mol
reaction energy: -17.8 ± 0.8 kcal/mol

reactant: CC(=O)[NH+]=C=NC(C)(C)C
product: C=C(O)[NH+]=C=NC(C)(C)C
barrier: 76.3 ± 0.8 kcal/mol
reaction energy: 18.2 ± 0.7 kcal/mol

reactant: CC(=O)[NH+]=C=NC(C)(C)C
product: CC(=O)N[C][N+](C)=C(C)C
barrier: 77.9 ± 0.7 kcal/mol
reaction energy: 29.6 ± 0.7 kcal/mol

reactant: CPC=C=S.N=CCO[C-]1C2O[S+]12
product: C[PH]#C[C]SNCCO[C-]1C2O[S+]12
barrier: 36.5 ± 0.9 kcal/mol
reaction energy: 0.1 ± 0.9 kcal/mol

reactant: FC12CN1CP2
product: C=NCC(F)=P
barrier: 25.9 ± 0.4 kcal/mol
reaction energy: -10.0 ± 0.4 kcal/mol

reactant: FC12CN1CP2
product: C=C(F)N1CP1
barrier: 46.1 ± 2.1 kcal/mol
reaction energy: -14.8 ± 0.4 kcal/mol

reactant: FC12CN1CP2
product: FC1=NCPC1
barrier: 47.6 ± 2.0 kcal/mol
reaction energy: -45.1 ± 0.4 kcal/mol

reactant: FC12CN1CP2
product: FC12CP1CN2
barrier: 69.5 ± 2.1 kcal/mol
reaction energy: -14.5 ± 0.4 kcal/mol

reactant: FC12CN1CP2
product: FPC12CN1C2
barrier: 73.1 ± 0.4 kcal/mol
reaction energy: -10.7 ± 0.4 kcal/mol